Substituent effects on [R]C#N with dimethylamine (addition), calculated (gas phase, no zero-point energy; relative to separate molecules; lowest routes found; machine-learned potential)

R = methylthio: CNC.CSC#N → CSC(=N)N(C)C

barrier, kJ/mol
CNC.N#CC(=O)O → CN(C)C(=N)C(=O)O: 148 ± 2
CNC.N#CC#N → CN(C)C(=N)C#N: 149 ± 2
CNC.N#CC(F)F → CN(C)C(=N)C(F)F: 150 ± 2
CNC.CSC#N → CSC(=N)N(C)C: 161 ± 2
CNC.N#CN → CN(C)C(=N)N: 169 ± 2
CN(C)C#N.CNC → CN(C)C(=N)N(C)C: 174 ± 2
CNC.N#CC1CO1 → CN(C)C(=N)C1CO1: 179 ± 2
CNC.N#CCC(=O)O → CN(C)C(=N)CC(=O)O: 183 ± 3
CC(=O)CC#N.CNC → CC(=O)CC(=N)N(C)C: 186 ± 3
C#N.CNC → CN(C)C=N: 191 ± 2
CNC.N#CC1CC1 → CN(C)C(=N)C1CC1: 193 ± 2
CNC.N#Cc1ccc(N)cc1 → CN(C)C(=N)c1ccc(N)cc1: 197 ± 4
C=CCC#N.CNC → C=CCC(=N)N(C)C: 199 ± 2
CNC.COCC#N → COCC(=N)N(C)C: 203 ± 2
CC(C)C#N.CNC → CC(C)C(=N)N(C)C: 204 ± 2